Addition: 15 computed examples (gas phase, no zero-point energy; relative to separate molecules; closed-shell steps only)

(barrier, reaction energy; eV)
O=NC(=S)CO.SC1C=NCO1 → O=N[C@@](S)(CO)S[C@H]1C=NCO1: 0.83 ± 0.09, -1.01 ± 0.09
CC(C)CN=C=O.[N-]=[N+]=N → CC(C)CNC(=O)N=[N+]=[N-]: 1.16 ± 0.03, -0.95 ± 0.03
COC(=O)CN=C=O.CS → COC(=O)CNC(=O)SC: 1.39 ± 0.03, -0.98 ± 0.03
CC(=O)OCN=C=O.CN → CNC(C)(O)OCN=C=O: 1.45 ± 0.03, 0.02 ± 0.03
CCO.O=C=NCCC(=O)O → CCOC(O)(O)CCN=C=O: 1.62 ± 0.03, -0.01 ± 0.03
NN.O=C=NCB(O)O → NN/C(O)=N\CB(O)O: 1.67 ± 0.03, -0.29 ± 0.03
CC(=O)CN=C=O.F → CC(=O)C/N=C(/O)F: 1.76 ± 0.02, 0.17 ± 0.02
O=C=NCBr.c1cc[nH]c1 → O=C(/N=C\Br)C1C=CNC1: 1.78 ± 0.03, 0.48 ± 0.03
C#N.O=C=NCc1ccco1 → N=CC1C=CO/C1=C\N=C=O: 1.80 ± 0.03, 0.24 ± 0.03
O.O=C=NCc1ccncc1 → OC(O)=NCc1ccncc1: 1.88 ± 0.03, -0.12 ± 0.03
O=C=NCc1ccc(C(F)(F)F)cc1.[SiH4] → O=C=NCC1=CCC(C(F)(F)F)=CC1[SiH3]: 2.04 ± 0.05, 0.02 ± 0.05
C#N.CN=C=O → CNC(=O)C#N: 2.08 ± 0.02, -0.68 ± 0.02
O=C=NCO.c1cc[nH]c1 → OC/N=C(/O)n1cccc1: 2.14 ± 0.03, -0.13 ± 0.03
C#[N+][O-].CN(C)CN=C=O → [CH]N(O)C(N=C=O)N(C)C: 3.49 ± 0.03, 0.54 ± 0.03
C#N.O=C=NCCl → N=CC(Cl)N=C=O: 3.98 ± 0.02, -0.44 ± 0.02